CC(=O)OCN=[N+]=[N-] with 6 partners: lowest calculated barriers found (gas phase, electronic energies; reactants and products apart; machine-learned potential, ±0.9 kcal/mol)

| partner | products | barrier (kcal/mol) | reaction energy (kcal/mol) |
|---|---|---|---|
| N,N-dimethylvinylamine | CC(=O)OCN1N=NCC1N(C)C | 16.6 | -27.3 |
| cyclopentadiene | CC(=O)OCN1N=N[C@@H]2C=CC[C@@H]21 | 19.1 | -28.4 |
| 1,3-butadiene | C=CC1CN(COC(C)=O)N=N1 | 24.7 | -23.9 |
| furan | CC(=O)OCN1N=N[C@@H]2OC=C[C@@H]21 | 27.2 | -13.6 |
| dimethylamine | CC(=O)OC[N-][NH+](C)C.N#N | 29.5 | -19.3 |
| hydrogen sulfide | CC(=O)OCN[N+](=[N-])S | 38.0 | 24.1 |